Isomers by computed energy, kJ/mol (gas phase, no zero-point energy; best shapes found; machine-learned potential)

C=CB(C)NC < C/C=N/B(C)C < CB1C(C)N1C < C[N+]1=C[B-]1(C)C < C[BH-]1C(C)=[N+]1C < C=NC(C)BC
0, 4 ± 2, 121 ± 2, 170 ± 2, 177 ± 2, 184 ± 2

C/C(=C/F)N(N)C(C)C(N)=O < C/C(=C/F)N(N)C(C)C(=N)O < C/C(=C/F)N(N)/C(C)=C(\[NH3+])[O-]
0, 55 ± 3, 166 ± 3

C[C@]12CCCC(=O)[C@H]1PO2 < CC1(C=C=O)CCCPO1 < CC(=O)CCCC(=O)C=P < CC1(CCC=C=O)CPO1
0, 40 ± 3, 85 ± 3, 111 ± 3

C=C=C(O)/C=C\F < C=C1C(=O)C1CF < C=C=C1OC1CF < FCC1C#CCO1
0, 35 ± 2, 100 ± 2, 254 ± 2

C=CCC(C)(C#N)OC < C=C1CC(C)/C1=N\OC < C=CCC(C)=C=NOC
0, 180 ± 3, 238 ± 3

C#C/C(N=C)=N\C(=C=O)C#N < C=NC1=C=CC(=O)C(C#N)=N1 < C=NC(=C=CC#N)N=C=C=O < C#CC1=NCOC2=C(C#N)N12 < C=NC1=NC2=C=NC=C1C2=O
0, 13 ± 4, 100 ± 3, 208 ± 3, 315 ± 3

C[C@H]1CC[C@@]2(C)CP(N2)S1 < C[C@H]1CC[C@@]2(C)CPN2S1 < CC(=S)CCC1(C)CPN1
0, 104 ± 3, 133 ± 3

C=CSC(=C=N)OCC < C/C=[S+]\[C-](C#N)OCC < C=CSC1(OCC)C=N1
0, 7 ± 3, 42 ± 3

CN(C)COC(=O)CS < CN(C)COC(O)C=S < CN(C)CO[C@H]1O[C@@H]1S
0, 99 ± 3, 160 ± 3

S=[NH+]/C(Cl)=C(\[S-])CS < S=C(CS)/C(Cl)=N\S < S/C=C(S)\C(Cl)=N/S < S/N=C(/Cl)C1(S)CS1 < ClC1N=[SH]SC12CS2
0, 4 ± 9, 6 ± 9, 9 ± 9, 73 ± 9